Loss of methylamine, calculated (electronic energies, gas phase; products apart; closed-shell steps only; from a machine-learned potential)

(reaction energy, barrier; kJ/mol)
- CCOC(O)(CC)NC → CCOC(=O)CC.CN: -12 ± 3, 146 ± 3
- CCCCC(=S)C(NC)PC → CCCCC(=S)/C=P/C.CN: 62 ± 3, 212 ± 3
- C#CC(N)(C=C)NC → C#CC(=N)C=C.CN: 40 ± 2, 222 ± 2
- C=C(F)C(N)(NC)N(C)C → C=C(F)C(=N)N(C)C.CN: 34 ± 3, 222 ± 3
- COC(O)(CN)CC(O)O → CN.COC(=O)CC(O)O: -7 ± 3, 314 ± 3
- C=C(CC)C(C)(F)NC → C=C(F)C(=C)CC.CN: 103 ± 3, 318 ± 3
- CC=C=C(CN)NCC → C=CC#CNCC.CN: 122 ± 3, 360 ± 9
- NCCCC(=O)CN → CN.O=C1CCCN1: -18 ± 2, 389 ± 2
- CC(N)([SiH3])CN → CC(=N)[SiH3].CN: 82 ± 2, 427 ± 2
- CNC(CN)CCl → C/N=C\CCl.CN: 103 ± 2, 436 ± 2